Easiest computed reactions found for C=C[Si](C)(C)C, by partner (electronic energies, gas phase; reactants and products apart; ±0.03 eV)

| partner | products | barrier (eV) | reaction energy (eV) |
|---|---|---|---|
| hydroxyborane | C[Si](C)(C)CCBO | 0.49 | -1.44 |
| nitrone | CN1CCC([Si](C)(C)C)O1 | 0.52 | -1.24 |
| isoprene | CC1=CCC([Si](C)(C)C)CC1 | 0.97 | -1.83 |
| boron trifluoride | C=CB(F)F.C[Si](C)(C)F | 1.34 | -0.37 |
| methanethiol | CSCC[Si](C)(C)C | 1.85 | -1.02 |
| hydrogen sulfide | C[Si](C)(C)CCS | 1.91 | -0.91 |